Lowest calculated barriers found (gas phase, electronic energies; reactants and products apart; closed-shell steps only)

reactant: CCCC(C)(CC)C(C)=O
product: C=CC.CC/C(C)=C(/C)O
barrier: 262 ± 2 kJ/mol
reaction energy: 142 ± 2 kJ/mol

reactant: CCCC(C)(CC)C(C)=O
product: C=C.CCC/C(C)=C(/C)O
barrier: 271 ± 2 kJ/mol
reaction energy: 152 ± 2 kJ/mol

reactant: CCCC(C)(CC)C(C)=O
product: C=C(O)C(C)(CC)CCC
barrier: 285 ± 2 kJ/mol
reaction energy: 49 ± 2 kJ/mol

reactant: CCCC(C)(CC)C(C)=O
product: C/C=C(/C)CCC.CC=O
barrier: 320 ± 2 kJ/mol
reaction energy: 113 ± 2 kJ/mol

reactant: CCCC(C)(CC)C(C)=O
product: C=C(CC)CCC.CC=O
barrier: 351 ± 2 kJ/mol
reaction energy: 118 ± 2 kJ/mol

reactant: FCN1CSN1S
product: FC/[N+](C[S-])=N\S
barrier: 90 ± 9 kJ/mol
reaction energy: 26 ± 2 kJ/mol

reactant: FCN1CSN1S
product: FCNCSN=S
barrier: 131 ± 2 kJ/mol
reaction energy: -127 ± 9 kJ/mol

reactant: CC=C=CC(N)CO
product: CC#C/C=C\CO.N
barrier: 231 ± 2 kJ/mol
reaction energy: 59 ± 2 kJ/mol

reactant: CC=C=CC(N)CO
product: CCC1=CC(N)CO1
barrier: 251 ± 2 kJ/mol
reaction energy: -107 ± 2 kJ/mol

reactant: CC=C=CC(N)CO
product: C=O.CC=C=CCN
barrier: 415 ± 2 kJ/mol
reaction energy: 93 ± 2 kJ/mol

reactant: C#C[C@]1(C)[C@H](C)[C@@H]1O
product: C=C=C(C)C(C)C=O
barrier: 111 ± 2 kJ/mol
reaction energy: -75 ± 1 kJ/mol

reactant: CSCOC(C)(S)CO
product: CC(=S)CO.CSCO
barrier: 170 ± 3 kJ/mol
reaction energy: 51 ± 3 kJ/mol

reactant: CSCOC(C)(S)CO
product: C=C(S)CO.CSCO
barrier: 259 ± 3 kJ/mol
reaction energy: 77 ± 3 kJ/mol

reactant: CSCOC(C)(S)CO
product: CSCO/C(C)=C/O.S
barrier: 274 ± 3 kJ/mol
reaction energy: 95 ± 3 kJ/mol

reactant: CSCOC(C)(S)CO
product: CSCOC(C)C=O.S
barrier: 288 ± 3 kJ/mol
reaction energy: 63 ± 3 kJ/mol

reactant: CSCOC(C)(S)CO
product: C/C(S)=C\O.CSCO
barrier: 297 ± 3 kJ/mol
reaction energy: 61 ± 3 kJ/mol

reactant: CSCOC(C)(S)CO
product: C.CSCOC(=S)CO
barrier: 391 ± 9 kJ/mol
reaction energy: 38 ± 3 kJ/mol

reactant: CSCOC(C)(S)CO
product: CO.CSCOC(C)=S
barrier: 407 ± 3 kJ/mol
reaction energy: 50 ± 3 kJ/mol

reactant: C/C=C(\C)ONC(=N)N
product: C/C=C(\C)ON=C(N)N
barrier: 170 ± 3 kJ/mol
reaction energy: -32 ± 3 kJ/mol

reactant: C/C=C(\C)ONC(=N)N
product: C/C=C(\C)O[NH2+]C(=N)[NH-]
barrier: 225 ± 3 kJ/mol
reaction energy: 163 ± 3 kJ/mol

reactant: C/C=C(\C)ONC(=N)N
product: C/C=C(\C)O/N=C(\[NH-])[NH3+]
barrier: 227 ± 3 kJ/mol
reaction energy: 133 ± 3 kJ/mol

reactant: C/C=C(\C)ONC(=N)N
product: C[C@@H]1NC(N)=NO[C@H]1C
barrier: 289 ± 3 kJ/mol
reaction energy: -71 ± 3 kJ/mol

reactant: C/C=C(\C)ONC(=N)N
product: C/C=C(\C)ONC#N.N
barrier: 306 ± 3 kJ/mol
reaction energy: 102 ± 3 kJ/mol

reactant: O=C(Cl)C1CN1.O=C(F)SSF
product: O=C(Cl)[C@@H]1CN1[C@](O)(F)SSF
barrier: 133 ± 4 kJ/mol
reaction energy: -23 ± 4 kJ/mol

reactant: O=C(Cl)C1CN1.O=C(F)SSF
product: O=C(F)SSO[C@@](F)(Cl)[C@@H]1CN1
barrier: 218 ± 4 kJ/mol
reaction energy: -14 ± 4 kJ/mol

reactant: O=C(Cl)C1CN1.O=C(F)SSF
product: OC(F)(O/C(Cl)=C1\CN1)SSF
barrier: 235 ± 4 kJ/mol
reaction energy: 124 ± 4 kJ/mol

reactant: COC(O)SCON
product: CO.NOCSC=O
barrier: 192 ± 2 kJ/mol
reaction energy: 35 ± 2 kJ/mol

reactant: COC(O)SCON
product: COC(O)SC=O.N
barrier: 251 ± 9 kJ/mol
reaction energy: -154 ± 2 kJ/mol

reactant: COC(O)SCON
product: CSCON.O=CO
barrier: 314 ± 2 kJ/mol
reaction energy: -41 ± 2 kJ/mol